Isomers by computed energy, kcal/mol (electronic energies, gas phase; best shapes found; machine-learned potential, ±0.6 kcal/mol)

CCC1(Cl)C=CCN1 < CCC1=C(Cl)CCN1 < C=[NH+][C-](CC)C(=C)Cl < C/C=C1/[NH2+]CC[C-]1Cl
0.0, 2.5, 38.8, 61.0

C[C@]1(Br)NC[C@@H](CS)S1 < C/C(Br)=N/CC(S)CS < C=C(Br)NCC(S)CS
0.0, 9.3, 21.7

CCSC(F)C/C=C\N < CCSC(N)/C=C(/C)F < C=C(CF)C(N)SCC < CCS[C@H](N)[C@@H]1C[C@@H]1F
0.0, 1.6, 6.8, 14.3

COC1=CCN=C1N < COC1=CCNC1=N < COC1=C(N)N=CC1 < CO/C=C/CN=C=N
0.0, 3.1, 13.4, 25.5

C/N=C/COC=O < C/N=C\COC=O < C=CN(C)OC=O
0.0, 3.5, 36.8

CC1(C=O)CCCO1 < C=C(C)C1OCCO1 < C=COC(O)C(=C)C < CC1(C)[C@H]2OC[C@@H]1O2
0.0, 15.6, 22.0, 26.9